Calculated barriers (gas phase, electronic energies; relative to separate molecules; closed-shell steps only)

C[CH2:1][N:2]1COC[O:3]1>>C/[CH:1]=[N:2]/COC[OH:3]
broken C1-H4, N2-O3; formed O3-H4
barrier 231 ± 9 kJ/mol

CC[N:1]1[CH2:2][O:3][CH2:4][O:5]1>>CC[NH:1][CH:2]=[O:3].[CH2:4]=[O:5]
broken N1-O5, C2-H6, O3-C4; formed N1-H6
barrier 244 ± 2 kJ/mol

CC[N:1]1[CH2:2][O:3][CH2:4][O:5]1>>CC[N:1]=[CH2:2].[O:3]=[CH:4][OH:5]
broken N1-O5, C2-O3, C4-H6; formed O5-H6
barrier 318 ± 9 kJ/mol

CC[NH:4][C:2](C(C(C)C)=[CH2:1])=[C:3]=O>>CC[N:4]=[C:2]=C(C(C)C)[CH3:1].[O+]#[C-:3]
broken C2-C3, N4-H5; formed C1-H5
barrier 227 ± 4 kJ/mol

CCNC(=C=O)[C:2](C(C)[CH3:3])=[CH2:1]>>CCNC(=C=O)[C@@:2]1([CH3:1])[C@H](C)[CH2:3]1
broken C3-H4; formed C1-H4, C2-C3
barrier 336 ± 9 kJ/mol

CC(O)[N:1](C)[CH2:2][O:3][CH:4]=O>>CC(O)[N:1](C)[CH:4]=O.[CH2:2]=[O:3]
broken N1-C2, O3-C4; formed N1-C4
barrier 174 ± 3 kJ/mol

C[CH:1]([OH:2])[N:3](C)COC=O>>C[CH:1]=[O:2].C[NH:3]COC=O
broken C1-N3, O2-H4; formed N3-H4
barrier 185 ± 3 kJ/mol

CC(N(C)C[O:2][CH:3]=O)[OH:1]>>CC(N(C)C[OH:2])[O:1][CH:3]=O
broken O1-H4, O2-C3; formed O1-C3, O2-H4
barrier 230 ± 3 kJ/mol

CN(COC=O)[CH:2]([CH3:1])[OH:3]>>CN(COC=O)[CH:2]=[O:3].[CH4:1]
broken C1-C2, O3-H4; formed C1-H4
barrier 336 ± 3 kJ/mol

C[C-]1[CH:1]2[O:2][S+:3]12.[SiH3]CC1C[NH:4]1>>C/C(=[CH:1]/[N:4]1CC1C[SiH3])[S:3][OH:2]
broken C1-O2, C1-S3, N4-H5; formed C1-N4, O2-H5
barrier 227 ± 3 kJ/mol